Calculated reactions, lowest barriers found (gas phase, electronic energies; products apart; closed-shell steps only)

Start: CC(C)(SS)N1C(=S)C1N
- CC(C)(/N=C1\SC1N)SS: energy change -10.8 ± 0.7 kcal/mol; Ea = 6.1 ± 0.7 kcal/mol
- CC(C)(/N=C(/[S-])C=[NH2+])SS: energy change +2.7 ± 0.7 kcal/mol; Ea = 14.8 ± 0.7 kcal/mol
- C=C(C)SS.NC1N=C1S: energy change +26.9 ± 0.7 kcal/mol; Ea = 47.1 ± 0.7 kcal/mol
- CC(C)(/N=C(\N)C=S)SS: energy change -25.7 ± 0.7 kcal/mol; Ea = 60.9 ± 0.7 kcal/mol

* * *

Start: COc1cncc(N)c1N
- COC1C=NC=C(N)C1=N: energy change +31.3 ± 0.7 kcal/mol; Ea = 102.8 ± 0.7 kcal/mol
- C=O.Nc1ccncc1N: energy change +12.8 ± 0.7 kcal/mol; Ea = 110.5 ± 0.7 kcal/mol

* * *

Start: BC=C=NP(C=C)C(C)(C)C
- BC(C#N)C/C=P/C(C)(C)C: energy change +2.8 ± 0.8 kcal/mol; Ea = 24.9 ± 0.8 kcal/mol
- BCC#N.C=C=PC(C)(C)C: energy change +31.9 ± 0.8 kcal/mol; Ea = 51.7 ± 0.8 kcal/mol
- BC=C=N/P=C\C.C=C(C)C: energy change +23.9 ± 0.8 kcal/mol; Ea = 52.2 ± 0.8 kcal/mol
- BC=C=N/P=C/C.C=C(C)C: energy change +24.6 ± 0.8 kcal/mol; Ea = 52.7 ± 0.8 kcal/mol
- BC=C=NP(C)C(C)(C)C=C: energy change -0.6 ± 0.8 kcal/mol; Ea = 102.9 ± 2.1 kcal/mol